Calculated relative energies of isomers, kJ/mol (gas phase, no zero-point energy; best shapes found)

CC/C=C1\OC(C)C[SiH2]1 < CC/C=C1\OCCC[SiH2]1 < C=CC[SiH2]C(=O)CCC < C=CC[SiH2]/C(O)=C\CC < C=CC/[SiH]=C(/O)CCC
0, 11 ± 3, 23 ± 3, 53 ± 3, 148 ± 3

---

C[SiH2]C(C=O)=C(C)C ≈ C[SiH2]C1=COCC1C < CC/C=C(\C=O)[SiH2]C < C[SiH2][C@]12CO[C@H]1[C@H]2C < C[SiH2]C1=C[OH+]C[C-]1C
0, 0, 8 ± 2, 149 ± 2, 321 ± 2

---

COBOC/C=C1\ON=C1N < COBOCC#C/C(N)=N\O < COBOCC=C=C(N)N=O
0, 27 ± 3, 74 ± 3

---

C=CCC=C=PC#C[SiH3] < C#CP(C#C[SiH3])CC=C < C#CP=C=C([SiH3])CC=C < C=CCP1C(=C)C1=C=[SiH2] < [SiH3]C#CP1#CCC=CC1 < C=CCP1=C=CC([SiH3])=C=1
0, 4 ± 3, 26 ± 3, 105 ± 3, 112 ± 3, 190 ± 3

---

C[Si@@H]1NC(=S)[C@@H](C#N)[C@@]1(C)Cl < C[C@H]1[Si@H](C)NC(=S)[C@]1(Cl)C#N < C[C@H](Cl)[C@]1(C#N)C(=S)N[Si@H]1C < C[C@H]1[Si@H](C)N=C(S)[C@]1(Cl)C#N < C=C[SiH](C)NC(=S)C(Cl)=C=N
0, 15 ± 3, 53 ± 3, 69 ± 3, 180 ± 3

---

C/N=C(\S)C(C)=S < C/N=C1\SC1(C)S < C=NC(C)(S)C=S < CN1C(=S)C1(C)S < C/N=C(\[S-])C(C)=[SH+]
0, 45 ± 2, 64 ± 2, 86 ± 2, 126 ± 9